Isomers by computed energy, kJ/mol (electronic energies, gas phase; best shapes found; from a machine-learned potential)

CCCC1=CCCCN1  0
CCCC#CCCCN  130 ± 3
CCC/C=C1\CC1CN  156 ± 3

CN1CC(=S)C(=N)N1  0
CN(N)/C=C(\S)C#N  15 ± 2
CN(N)CC(=S)C#N  40 ± 2

C#CN1CO/C(=C/[SiH3])C1CC  0
OCN1[C]CCCC1C#C[SiH3]  41 ± 3
C#CN(CO)C(C#C[SiH3])CC  76 ± 3

C=CC(=C)/C(C)=C(\N)P  0
C=CC(C)(C=C)C(=N)P  30 ± 3
C=C1[C@H](C)[C@]1(C)C(N)=P  53 ± 3
C#C[C@H](C)[C@H](C)C(=N)P  67 ± 3
C=C1[C@H](C)[C@]1(C)C(=N)P  71 ± 3

CC1=C(F)CCC1Cl  0
CC1=C(F)C(Cl)CC1  8 ± 2
CC1=C(F)CC(Cl)C1  9 ± 2

CC(C)[SiH](C)N  0
CC(N)[SiH](C)C  86 ± 2
CC([NH3+])[Si-](C)C  326 ± 2

N/N=C\C/C=C/Cl  0
N=N[C@H]1C[C@H]1CCl  32 ± 2
NN[C]C/C=C/Cl  171 ± 2

C=C1CC(=O)NC(=O)O1  0
O=C1CC(=O)N=C(O)C1  26 ± 3
C=C1CC(O)=NC(=O)O1  63 ± 3
C=C(C)OC(=O)N=C=O  67 ± 3
O=C=NC1(O)CC(=O)C1  122 ± 3

FCC1=NNCCC1F  0
C[C@@]1(F)N=NCC[C@@H]1F  27 ± 3
N=CC[C@H](F)[C@@]1(F)CN1  38 ± 3
F[C@H]1CCNN2C[C@]12F  106 ± 3

CC1CCCCC1=O  0
CC1CCCC=C1O  44 ± 1
O[C@]12CCCC[C@H]1C2  103 ± 1
C=C[C@H](C)[C@H](O)C=C  158 ± 1